Easiest reactions found, calculated (electronic energies, gas phase; relative to separate molecules; products apart, ions in contact; closed-shell steps only)

reaction, barrier, reaction energy (kcal/mol)
O=C(COC(F)(F)F)O[O-] -> O=C1COO1.[O-]C(F)(F)F | 11.8 ± 0.7 | -11.6 ± 0.7
O=C(COC(F)(F)F)O[O-] -> [O-]/C(=C\OC(F)(F)F)OO | 19.0 ± 0.7 | 6.8 ± 0.7
O=C(COC(F)(F)F)O[O-] -> F.[O-]C1=COC(F)(F)OO1 | 48.2 ± 0.7 | 2.8 ± 0.7
O=C(COC(F)(F)F)O[O-] -> [O-]O/C(O)=C\OC(F)(F)F | 66.5 ± 0.7 | 40.7 ± 0.7
CN(C)CC#N.CO -> COC(=N)CN(C)C | 52.7 ± 0.6 | -14.1 ± 0.6
C[C@](N)(C#N)[C@](C)(N)F -> CC(=N)C(C)(N)C#N.F | 41.8 ± 0.6 | 17.8 ± 0.6
CC#N.CCO -> CCOC(C)=N | 52.7 ± 0.4 | -11.9 ± 0.4
CC#N.CCO -> C=C=N.CCO | 66.5 ± 0.4 | 27.9 ± 0.4
CC#N.CCO -> CC(=N)CCO | 94.9 ± 0.5 | -8.6 ± 0.4
COC(N)(F)C1=NCCN1 -> COC(=N)C1=NCCN1.F | 37.6 ± 0.7 | 6.7 ± 0.7
COC(N)(F)C1=NCCN1 -> CO.N=C(F)C1=NCCN1 | 59.3 ± 0.7 | 18.8 ± 0.7
COC(N)(F)C1=NCCN1 -> C/C=N\C(=N)C(N)(F)OC | 81.4 ± 0.7 | 12.5 ± 0.7
N#CCOC(F)(F)F.O=[O+][O-] -> FC(F)(F)OCC1=NOOO1 | 18.3 ± 0.8 | -20.2 ± 0.8
CC#N.Cl -> CC(=N)Cl | 37.0 ± 0.3 | -3.3 ± 0.3
CC#N.Cl -> C[C]NCl | 69.6 ± 0.3 | 68.7 ± 0.3
CC#N.Cl -> C#N.CCl | 107.5 ± 2.0 | 14.6 ± 0.3
Cc1ccc(CC#N)cc1.NO -> Cc1ccc(CC(=N)NO)cc1 | 53.2 ± 0.8 | -13.3 ± 0.8
N#CCN -> [C-]#[N+]CN | 51.8 ± 0.3 | 19.4 ± 0.3
N#CCN -> C=N.[C-]#[NH+] | 60.0 ± 0.3 | 42.3 ± 0.3
N#CCN -> N=CC=N | 75.3 ± 0.3 | 14.4 ± 0.3
N#CCN -> NC1=NC1 | 99.4 ± 2.0 | 30.0 ± 0.3
C=CN(C)C.N#CCC(F)F -> CC(N=C=CC(F)F)N(C)C | 28.2 ± 0.8 | 4.4 ± 0.8
C=CN(C)C.N#CCC(F)F -> CN(C)CCN=C=CC(F)F | 54.7 ± 0.8 | 8.1 ± 0.8
C=CN(C)C.N#CCC(F)F -> C=CN(C)CC(=N)CC(F)F | 69.3 ± 0.8 | -8.7 ± 0.8
C/C=C1/PC1C=O -> CC1P/C1=C\C=O | 29.9 ± 2.1 | 0.9 ± 0.5
C/C=C1/PC1C=O -> C/C=C1\[C@@H]2[C@H](O)P12 | 32.4 ± 0.5 | 10.6 ± 0.5
C/C=C1/PC1C=O -> CC1P/C1=C/C=O | 35.6 ± 2.1 | 1.5 ± 0.5
C/C=C1/PC1C=O -> C[C@@H]1[C@@H]2[C@@H](C=O)P21 | 43.5 ± 2.1 | -5.2 ± 0.5
C/C=C1/PC1C=O -> C[C@@H]1OC[C@H]2P=C12 | 55.2 ± 0.5 | 18.1 ± 0.5
C/C=C1/PC1C=O -> C=CC(=P)CC=O | 58.6 ± 2.1 | -2.2 ± 0.5
C/C=C1/PC1C=O -> C/C=C1/P/C1=C\O | 66.9 ± 0.6 | 14.7 ± 0.5
N#CCC#N.O=[O+][O-] -> N#CCC1=NOOO1 | 18.3 ± 0.6 | -20.0 ± 0.6